Computed reactions, easiest found (gas phase, no zero-point energy; relative to separate molecules; products in contact; closed-shell steps only; machine-learned potential, ±3 kJ/mol)

O=[N+]([O-])C(=[OH+])CC(F)F

| product | barrier (kJ/mol) | reaction energy (kJ/mol) |
|---|---|---|
| O=NO.[O+]#CCC(F)F | 10 | -95 |
| N#[O+].O=C(O)CC(F)F | 86 | -221 |
| O=[N+](O)/C(O)=C/C(F)F | 130 | -16 |

* * *

CC1=CCBO1.CNCC1CN1

| product | barrier (kJ/mol) | reaction energy (kJ/mol) |
|---|---|---|
| CNC[C@@H]1CN1[C@@H]1CBO[C@H]1C | 279 | -72 |